Calculated relative energies of isomers, kcal/mol (gas phase, electronic energies; best shapes found; ±0.6 kcal/mol)

NC(=O)[C@H]1C(=O)N[C@@H]1CC(=O)O  0.0
NC(=O)[C@H]1C(O)=N[C@@H]1CC(=O)O  17.6
N/C(O)=C/C(CC(=O)O)N=C=O  20.3
N/C([O-])=C/C(=O)/[NH+]=C\CC(=O)O  21.2
NC(=O)[C@@H]1[C@@H](CC(=O)O)N1C=O  26.1
N=C1O[C@@H]1[C@@H](CC(=O)O)NC=O  45.5

C=C1C=C[Si@H](C)C[C@H]1C  0.0
C=C1C=C[SiH2][C@H](C)[C@H]1C  11.1
C[C@H]1[SiH2]C=C[C@]2(C)C[C@H]12  20.0
C=C[SiH2]/C=C\C(C)=C/C  33.8
C#C[SiH2][C@H](C)[C@@H](C)C=C  43.4
C[C@@H]1[C@H]2CC[C@H]1C=C[SiH2]2  75.4

COC1CNC(=O)C1  0.0
COCCCN=C=O  12.1
COCC1CNC1=O  20.3
COCC1CN=C1O  36.8
COCC1=C(O)NC1  50.8
C=[NH+]/C([O-])=C/COC  56.5

CS[C@]12S[C@H]1NCC2=O  0.0
CSC1(S)C=NCC1=O  0.4
CSC1(S)C=NC=C1O  11.8
C[SH+]C1([S-])C=NCC1=O  35.8